[1,5] shift of a group, calculated barrier (gas phase, no zero-point energy; closed-shell steps only; ±2 kJ/mol)

barrier in kJ/mol
CC#C/N=C\CP | C=CN=C=C(C)P | 198
C=NC(S)=C=CO | C#C/C(S)=N\CO | 204
C=C/N=C(/C)CF | C=C(C)/N=C\CF | 248
C[C@]1(F)/C(=C(/Cl)C(=S)Cl)[C@@H]1N | CC1=C(/C(Cl)=C(/Cl)SF)C1N | 276
C#C/C(F)=N\N(C)CBr | CC=C=C(F)/N=N/CBr | 294
C=C1CC(N)N=C1F | NCC1=C(F)N=CC1 | 301